Substituent effects on [R]C1CC[C+](C)C1 (hydrogen shift), calculated (electronic energies, gas phase; lowest routes found)

R = hydroxymethyl: C[C+]1CCC(CO)C1 → C[C@H]1C[CH+][C@H](CO)C1

| R | barrier (kJ/mol) | reaction energy (kJ/mol) |
|---|---|---|
| tert-butyl | 125 ± 2 | 51 ± 2 |
| allyl | 133 ± 2 | 51 ± 2 |
| H | 135 ± 1 | 60 ± 1 |
| carboxy | 136 ± 2 | 73 ± 2 |
| dihydroxyboryl | 136 ± 3 | 16 ± 3 |
| methoxy | 137 ± 1 | 103 ± 1 |
| chloromethyl | 138 ± 2 | 88 ± 2 |
| 2-oxopropyl | 140 ± 2 | 58 ± 2 |
| methoxymethyl | 140 ± 2 | 67 ± 2 |
| hydroxymethyl | 140 ± 1 | 69 ± 1 |
| 2-furyl | 141 ± 2 | 106 ± 2 |
| formyl | 145 ± 1 | 73 ± 1 |
| chloro | 148 ± 2 | 113 ± 2 |
| cyano | 151 ± 2 | 115 ± 2 |
| fluoromethyl | 158 ± 2 | 83 ± 2 |
| methylsulfinyl | 163 ± 3 | 27 ± 3 |
| 2-hydroxyethyl | 164 ± 2 | 51 ± 2 |
| cyanomethyl | 165 ± 3 | 98 ± 3 |